Computed reactions, easiest found (gas phase, electronic energies; relative to separate molecules; products apart, ions in contact; closed-shell steps only)

Reactions of [SiH3]C(Cl)COc1ccccc1

| product | reaction energy (kJ/mol) | barrier (kJ/mol) |
|---|---|---|
| C=C([SiH3])Cl.O=C1C=CC=CC1 | 132 ± 3 | 233 ± 3 |
| Cl[C@@H]1COC2=C[C@@H](C=CC2)[SiH2]1 | 125 ± 3 | 264 ± 3 |
| Cl.[SiH2]=CCOc1ccccc1 | 150 ± 3 | 325 ± 9 |
| [SiH3][C@@]1(Cl)COC2=CCC=C[C@@H]21 | 67 ± 3 | 406 ± 9 |

Reactions of O=CCC(Cl)CF

| product | reaction energy (kJ/mol) | barrier (kJ/mol) |
|---|---|---|
| C=CCF.O=CCl | 89 ± 2 | 243 ± 2 |
| Cl.O=C/C=C/CF | 72 ± 2 | 250 ± 2 |
| O=CCC(F)CCl | -7 ± 2 | 258 ± 2 |
| Cl.O=C/C=C\CF | 76 ± 2 | 260 ± 2 |
| Cl.O=CC/C=C\F | 77 ± 2 | 270 ± 2 |
| Cl.O=CC/C=C/F | 82 ± 2 | 270 ± 2 |
| C=C(Cl)CC=O.F | 53 ± 2 | 277 ± 2 |
| O/C=C/C(Cl)CF | 33 ± 2 | 290 ± 2 |
| C=CO.F/C=C/Cl | 155 ± 2 | 291 ± 2 |
| O=CC(CF)CCl | 5 ± 2 | 339 ± 2 |

Reactions of C=C1C(C)N1N.NC1=CCP1F

| product | reaction energy (kJ/mol) | barrier (kJ/mol) |
|---|---|---|
| C[C@@H]1[C@H](C[C@H]2CP(F)C2=N)N1N | -132 ± 4 | 166 ± 4 |

Reactions of COC(C)Cl

| product | reaction energy (kJ/mol) | barrier (kJ/mol) |
|---|---|---|
| C=COC.Cl | 88 ± 1 | 174 ± 1 |
| COCCCl | 30 ± 1 | 307 ± 2 |
| CC=O.CCl | 36 ± 2 | 308 ± 1 |
| CC(C)OCl | 138 ± 1 | 409 ± 2 |

Reactions of BC1=C=CCCS1

| product | reaction energy (kJ/mol) | barrier (kJ/mol) |
|---|---|---|
| BC#CC=C.C=S | 94 ± 2 | 154 ± 3 |
| C#CC1=[S+][BH2-]1.C=C | 114 ± 2 | 200 ± 2 |
| BC#CCCC=S | -20 ± 2 | 202 ± 2 |

Reactions of CC1(C=N)CON1CN

| product | reaction energy (kJ/mol) | barrier (kJ/mol) |
|---|---|---|
| C/C(=C\N)CO/N=C/N | -89 ± 3 | 209 ± 3 |

Reactions of CS.NCCCCl

| product | reaction energy (kJ/mol) | barrier (kJ/mol) |
|---|---|---|
| C[SH+]CCCN.[Cl-] | 85 ± 2 | 255 ± 2 |

Reactions of O=NOSC1=NCC1

| product | reaction energy (kJ/mol) | barrier (kJ/mol) |
|---|---|---|
| C=NC(=C)SON=O | -5 ± 2 | 143 ± 2 |
| C=C.N#CSON=O | 34 ± 2 | 229 ± 9 |
| O=NON1CCC1=S | 32 ± 2 | 253 ± 3 |